Easiest reactions found, calculated (electronic energies, gas phase; products apart; closed-shell steps only; ±0.5 kcal/mol)

From CC=C=C=C=NN
1. C=CC#C/C=N/N; reaction energy -17.0 kcal/mol, barrier 55.7 kcal/mol  ([1,5] hydrogen shift)
2. CC=C=C=CN=N; reaction energy -5.2 kcal/mol, barrier 56.1 kcal/mol  ([1,3] hydrogen shift)
3. C=CC#C/C=N\N; reaction energy -20.1 kcal/mol, barrier 56.7 kcal/mol  ([1,5] hydrogen shift)


From C=C(F)N(C)SC
1. C/N=C(\C)F.C=S; reaction energy +7.4 kcal/mol, barrier 39.6 kcal/mol
2. C=C(F)NC.C=S; reaction energy +15.6 kcal/mol, barrier 59.0 kcal/mol